Calculated reactions, lowest barriers found (gas phase, electronic energies; products apart; closed-shell steps only)

reactant: CCC1=C(C)CO[SiH2]1
product: C=C(C)C1(CC)O[SiH2]1
barrier: 72.0 ± 0.6 kcal/mol
reaction energy: 34.9 ± 0.6 kcal/mol

reactant: CCC1=C(C)CO[SiH2]1
product: CCC1=C(C)C[OH+][SiH-]1
barrier: 78.7 ± 0.6 kcal/mol
reaction energy: 57.1 ± 0.6 kcal/mol

reactant: CCC1=C(C)CO[SiH2]1
product: C.C=C1CO[SiH2]C1=C
barrier: 82.2 ± 2.1 kcal/mol
reaction energy: 27.0 ± 0.6 kcal/mol

reactant: CCC1=C(C)CO[SiH2]1
product: CC/C([SiH3])=C(\C)C=O
barrier: 94.8 ± 0.6 kcal/mol
reaction energy: 36.2 ± 0.6 kcal/mol

reactant: CCC1=C(C)CO[SiH2]1
product: CCC([SiH]=O)=C(C)C
barrier: 96.5 ± 0.7 kcal/mol
reaction energy: 13.4 ± 0.6 kcal/mol